Dissociation, calculated (gas phase, electronic energies; products in contact; closed-shell steps only; from a machine-learned potential)

(reaction energy; kJ/mol)
- O=C([O-])CC(=O)F → C=C([O-])F.O=C=O: 66 ± 2
- O=C([O-])CC(=O)[N+](=O)[O-] → C=C([O-])[N+](=O)[O-].O=C=O: 8 ± 3
- O=C([O-])CC(=O)C1CO1 → C=C([O-])C1CO1.O=C=O: 56 ± 2
- O=C([O-])CC(=O)C1CCC1 → C=C([O-])C1CCC1.O=C=O: 69 ± 2
- CC1(C(=O)S)COCC1=S → CC1=C([S-])COC1.O=C=[SH+]: 243 ± 9
- N#CCC(=O)CC(=O)[O-] → C=C([O-])CC#N.O=C=O: 53 ± 3
- O=C([O-])CC(=O)c1ccncc1 → C=C([O-])c1ccncc1.O=C=O: 37 ± 4
- O=C([O-])CC(=O)C(=O)O → C=C([O-])C(=O)O.O=C=O: 29 ± 2
- O=C([O-])CC(=O)B(O)O → C=C([O-])B(O)O.O=C=O: 92 ± 3
- CNC1(Br)CNO1 → C/[NH+]=C1/CNO1.[Br-]: -3 ± 2
- O=C([O-])CC(=O)OC(F)(F)F → C=C([O-])OC(F)(F)F.O=C=O: 44 ± 3
- O=C([O-])CC(=O)Oc1ccccc1 → C=C([O-])Oc1ccccc1.O=C=O: 71 ± 2